Calculated reaction energies (gas phase, electronic energies; reactants and products apart; closed-shell steps only)

Reactions of CO[C@@]1(N=O)CO[C@H]1Br
1. C=O.O/N=C1\COC1Br; ΔE -1.6 ± 0.6 kcal/mol
2. CN=O.O=C1COC1Br; ΔE 3.1 ± 0.6 kcal/mol
3. C=O.CO/C(=C\Br)N=O; ΔE 11.4 ± 0.6 kcal/mol
4. COC(C=O)(CBr)N=O; ΔE -13.8 ± 0.6 kcal/mol


Reactions of COC1=NCOCO1
1. C=NC(=O)OC.C=O; ΔE 17.5 ± 0.6 kcal/mol
2. CN1COCOC1=O; ΔE -16.2 ± 0.6 kcal/mol
3. C=O.C=O.COC#N; ΔE 55.6 ± 0.6 kcal/mol


Reactions of O=C=N/N=C/C1(O)CS1
1. O=C=N/N=C/C(=O)CS; ΔE -6.4 ± 0.6 kcal/mol
2. O=C=NN=C=C(O)CS; ΔE 22.3 ± 0.6 kcal/mol
3. N#CC1(O)CS1.N#CO; ΔE 7.9 ± 0.6 kcal/mol


Reactions of C[C@@H]1OC[C@@](C)(Br)OC1(C)C
1. C=CC(C)(C)OC(C)(Br)CO; ΔE 18.2 ± 0.8 kcal/mol
2. C/C(Br)=C/OC(C)C(C)(C)O; ΔE 10.7 ± 0.8 kcal/mol
3. CCC(C)(C)OC(C)(Br)C=O; ΔE 6.7 ± 0.8 kcal/mol
4. Br.CC1(C)O[C@]2(C)CO[C@H]1C2; ΔE 9.4 ± 0.8 kcal/mol


Reactions of CSCC(O)Cl.N=C/C(S)=C/O
1. CSC[C@@](O)(Cl)[C@@H](O)/C(S)=C\N; ΔE -18.8 ± 0.8 kcal/mol
2. CSC[C@@H](Cl)O[C@@H](O)[C@H](S)C=N; ΔE -8.3 ± 0.8 kcal/mol


Reactions of C/C=C1\NC(=N)C(C)N1
1. C/C=C1\N=C(N)C(C)N1; ΔE -2.6 ± 0.6 kcal/mol
2. CCC1=NC(=N)C(C)N1; ΔE -9.9 ± 0.6 kcal/mol
3. C/C=C1\[N-]C(=N)C(C)[NH2+]1; ΔE 30.7 ± 0.6 kcal/mol
4. C=CC(=N)N/C(N)=C\C; ΔE 15.5 ± 0.6 kcal/mol
5. CC=C=NC(C)C(=N)N; ΔE 21.3 ± 0.6 kcal/mol
6. C/C=C(\N)NC(C)=C=N; ΔE 35.3 ± 0.6 kcal/mol
7. C/C=N/C(=C/C)NC=N; ΔE 16.7 ± 0.6 kcal/mol


Reactions of CC#CCON=O
1. CC#CC=O.N=O; ΔE 12.1 ± 2.1 kcal/mol
2. C=C=C(C)ON=O; ΔE 0.7 ± 0.5 kcal/mol


Reactions of ClC1=CN1.NSC1C=N1
1. NS[C@@H]1N[C@H]1[C@H]1N=C1Cl; ΔE -71.6 ± 0.6 kcal/mol
2. NS[C@@H]1N[C@H]1N1C=C1Cl; ΔE -29.9 ± 0.6 kcal/mol


Reactions of C=C/C=C(/N)OC
1. CC/C=C\C(N)=O; ΔE -33.0 ± 0.5 kcal/mol
2. C=CCC(=N)OC; ΔE -9.9 ± 0.5 kcal/mol
3. C=CC=C=N.CO; ΔE 25.9 ± 0.5 kcal/mol
4. C=CC(C)C(N)=O; ΔE -32.7 ± 0.5 kcal/mol


Reactions of CCO/C(C)=C(C)\C(C)=N\C
1. C/N=C(\C)C(C)C(C)=O.C=C; ΔE 4.4 ± 0.8 kcal/mol
2. C=C(/C(C)=N/C)C(C)OCC; ΔE 0.0 ± 0.8 kcal/mol


Reactions of CC1=CCSN1C=O
1. C/C(=N\C=O)C1CS1; ΔE 7.4 ± 0.6 kcal/mol
2. C[C@@]12C=CSN1[C@@H]2O; ΔE 25.7 ± 0.6 kcal/mol
3. C=O.Cc1ccsn1; ΔE 8.2 ± 0.6 kcal/mol
4. CC(/C=C\S)=N\C=O; ΔE 5.7 ± 0.6 kcal/mol
5. C=C1[C@@H]2CSN1[C@@H]2O; ΔE 39.8 ± 0.6 kcal/mol


Reactions of CBC=C(O)O.CC1=CCO1
1. CB[C@@H](C(=O)O)[C@]1(C)CCO1; ΔE -38.0 ± 0.8 kcal/mol
2. CB[C@@H]1C(O)(O)[C@H]2CO[C@@]12C; ΔE -9.2 ± 0.8 kcal/mol
3. C[BH-]1[OH+]C(O)C1C1(C)C=CO1; ΔE -4.7 ± 0.8 kcal/mol
4. CBC1C(C)=CCOC1(O)O; ΔE -40.5 ± 0.8 kcal/mol